Easiest reactions found, calculated (gas phase, electronic energies; reactants and products apart; closed-shell steps only; from a machine-learned potential)

C#N.CC(=N)C(F)F

| product | barrier (kcal/mol) | reaction energy (kcal/mol) | kind |
|---|---|---|---|
| [C-]#[N+]C(C)(N)C(F)F | 32.7 ± 0.6 | -3.5 ± 0.6 | addition |
| C=C(NC=N)C(F)F | 37.1 ± 0.6 | -10.7 ± 0.6 | addition |
| CC(NC=N)=C(F)F | 47.8 ± 0.6 | -1.6 ± 0.6 | addition |
| C=NNC(=C)C(F)F | 56.3 ± 0.6 | 18.7 ± 0.6 | addition |
| C=NNC(C)=C(F)F | 61.9 ± 0.6 | 25.7 ± 0.6 | addition |


C=CCCC(=N)C(=O)OC

| product | barrier (kcal/mol) | reaction energy (kcal/mol) | kind |
|---|---|---|---|
| COC(=O)C1=NC(C)CC1 | 78.7 ± 0.7 | -16.4 ± 0.7 |  |


CC(C)(C)CC=N.NO

| product | barrier (kcal/mol) | reaction energy (kcal/mol) | kind |
|---|---|---|---|
| CC(C)(C)CC(N)ON | 32.9 ± 0.6 | -17.6 ± 0.6 | addition |
| CC(C)(C)CC(N)NO | 41.9 ± 0.6 | -18.6 ± 0.6 | addition |


CCO/N=C(/CBr)C(N)=O

| product | barrier (kcal/mol) | reaction energy (kcal/mol) | kind |
|---|---|---|---|
| CCO/N=C(/CBr)C(=N)O | 47.0 ± 0.7 | 12.9 ± 0.7 | [1,3] hydrogen shift |
| C=C.NC(=O)C(CBr)N=O | 62.0 ± 0.7 | 37.2 ± 0.7 | loss of ethylene |
| CCO/C(N)=C(/CBr)N=O | 69.7 ± 0.7 | 27.8 ± 0.7 | [1,5] shift of a group |
| CCON/C(=C\Br)C(N)=O | 72.0 ± 0.7 | 12.0 ± 0.7 | [1,3] hydrogen shift |
| CCO/N=C/CBr.N=C=O | 82.7 ± 0.7 | 17.1 ± 0.7 | loss of isocyanic acid |


C1=NC=NNC1.COC12CC1=N2

| product | barrier (kcal/mol) | reaction energy (kcal/mol) | kind |
|---|---|---|---|
| CO[C@]12C=C1N2[C@@H]1CNN=CN1 | 26.2 ± 0.8 | -7.2 ± 0.8 | addition |
| CO[C@]12C=C1N2[C@@H]1N=CCNN1 | 37.7 ± 0.8 | 10.3 ± 0.9 | addition |


O=C(Cl)OCF.O=CC/C=C/O

| product | barrier (kcal/mol) | reaction energy (kcal/mol) | kind |
|---|---|---|---|
| O=CC[C@H](C=O)[C@](O)(Cl)OCF | 23.4 ± 0.8 | -14.4 ± 0.8 | addition |
| O=CC[C@H](C=O)O[C@@H](Cl)OCF | 64.0 ± 0.9 | 1.0 ± 0.8 | addition |


C/N=N/C(O)Br

| product | barrier (kcal/mol) | reaction energy (kcal/mol) | kind |
|---|---|---|---|
| Br.C/N=N/C=O | 38.6 ± 0.4 | 14.3 ± 0.4 | loss of hydrogen bromide |
| CN(Br)/N=C/O | 42.2 ± 0.4 | 14.7 ± 0.4 | [1,3] shift of a group |
| Br.C=N/N=C\O | 45.5 ± 2.0 | 4.7 ± 0.5 | loss of hydrogen bromide |
| CN/N=C(/O)Br | 67.1 ± 0.4 | -2.4 ± 0.4 | [1,3] hydrogen shift |
| C=NNC(O)Br | 67.8 ± 0.4 | -1.6 ± 0.4 | [1,3] hydrogen shift |


CP(C)C(=N)CF

| product | barrier (kcal/mol) | reaction energy (kcal/mol) | kind |
|---|---|---|---|
| CP(C)N[C]CF | 64.8 ± 0.5 | 27.0 ± 0.5 | [1,2] shift of a group |
| CP1NC1(C)CF | 71.9 ± 2.1 | 3.3 ± 0.5 |  |
| CP(C)CC(=N)F | 74.3 ± 0.5 | -13.9 ± 0.5 |  |
| CP(C)C1=NC1.F | 76.2 ± 0.5 | 30.1 ± 0.5 | loss of hydrogen fluoride |
| CP(C)/C(N)=C\F | 84.8 ± 0.5 | 5.8 ± 0.5 | [1,3] hydrogen shift |